Isomers, calculated energies in kJ/mol (gas phase, no zero-point energy; best shapes found; machine-learned potential)

| isomer | energy |
|---|---|
| CCN1CC1(C#N)C(=O)Br | 0 |
| CCN1CC1=C=NC(=O)Br | 157 ± 3 |
| C=C(C#[N+]C(=O)Br)[N-]CC | 232 ± 3 |
| CCN1C2=C(/N=C(\O)Br)C21 | 291 ± 3 |

---

| isomer | energy |
|---|---|
| CC1=NCCC(=S)N1C | 0 |
| C=C1NCCC(=S)N1C | 41 ± 3 |
| CC1=NCC=C(S)N1C | 75 ± 3 |
| CC1=[N+](C)C([S-])=CCN1 | 106 ± 3 |
| C=C=NCCC(=S)NC | 123 ± 3 |

---

| isomer | energy |
|---|---|
| BC/C=C/F | 0 |
| BC(F)C=C | 14 ± 1 |
| FCC1BC1 | 44 ± 1 |

---

| isomer | energy |
|---|---|
| CCCC(=O)C(C)=O | 0 |
| CC/C=C(\O)C(C)=O | 5 ± 1 |
| C=C(O)/C(O)=C/CC | 77 ± 1 |
| CC[C@H]1C(=O)[C@@]1(C)O | 157 ± 1 |

---

| isomer | energy |
|---|---|
| C=C(O)N1CCN=CC1(C)C | 0 |
| C=C(C)/C=N\CCNC(=C)O | 58 ± 3 |
| C=NCCN(C(=C)C)C(=C)O | 85 ± 3 |

---

| isomer | energy |
|---|---|
| COP(=O)(OC)OCC(F)F | 0 |
| COP(=O)(OC)OC(F)CF | 12 ± 3 |
| COP1(F)(OC)OCC(F)O1 | 25 ± 3 |
| COP1(O)(OC)OCC1(F)F | 159 ± 3 |